Calculated reactions (electronic energies, gas phase; relative to separate molecules; closed-shell steps only)

reactant: C=C1[C:2](C)(/C=N\C=[CH2:1])[CH2:3]1
product: C=C1[C:2](C)=CN=C[CH2:1][CH2:3]1
bonds: broken C2–C3; formed C1–C3
barrier: 35.9 ± 2.1 kcal/mol
reaction energy: -40.1 ± 0.6 kcal/mol

reactant: C1=[N:3]C2ON2[CH2:4]1.FC#CC1[CH:1]=[CH:2]1
product: FC#C[C@@H]1[CH2:1][C@@H:2]1[N:3]1C=[CH:4]N2O[C@H]21
bonds: broken C4–H5; formed C1–H5, C2–N3
barrier: 42.6 ± 0.8 kcal/mol
reaction energy: -42.5 ± 0.8 kcal/mol